Loss of ethane, calculated (gas phase, electronic energies; products apart; closed-shell steps only)

reaction energy, barrier in eV
CCC(O)CC(=O)CCC(=O)O>>CC.O=CCC(=O)CCC(=O)O  0.78 ± 0.02  4.06 ± 0.02
CCC(=O)CCO>>CC.O=C1CCO1  0.64 ± 0.01  3.75 ± 0.01
CCC(O)CC(=O)COC(F)(F)F>>CC.O=CCC(=O)COC(F)(F)F  0.67 ± 0.04  3.94 ± 0.04
CCB(N)O>>CC.NB=O  0.97 ± 0.02  3.05 ± 0.02
CC[C@](C)(S)[C@@H](C)F>>CC.CC(=S)C(C)F  0.85 ± 0.02  3.52 ± 0.03
C=NC(C)(C)NCCC>>C=NC(C)(C)N=C.CC  0.85 ± 0.03  4.59 ± 0.03